Calculated barriers (gas phase, electronic energies; relative to separate molecules; machine-learned potential, ±0.9 kcal/mol)

Start: CCCCC=O.FC12CN1[C]O2

| product | barrier (kcal/mol) |
|---|---|
| CCCCC(O)[N+]12[C]OC1(F)[CH-]2 | 33.9 |